Computed reactions, easiest found (gas phase, no zero-point energy; reactants and products apart)

CC1=C(F)CN1.S=C=C=CCCl

| product | barrier (kJ/mol) | reaction energy (kJ/mol) | kind |
|---|---|---|---|
| C[C@]12NC[C@@]1(F)[C@@H](CCl)C2=C=S | 9 ± 4 | -170 ± 4 | [2+2] cycloaddition |
| C[C@]12NC[C@@]1(F)SC#C[C@@H]2CCl | 101 ± 4 | -55 ± 4 | [4+2] cycloaddition |


C[C@H](P)[C@](C)(C=O)N=O

| product | barrier (kJ/mol) | reaction energy (kJ/mol) | kind |
|---|---|---|---|
| C/C(C=O)=N\O.C=CP | 175 ± 3 | 10 ± 3 |  |
| C=C(C=O)C(C)P.N=O | 180 ± 3 | 93 ± 3 |  |
| C/C(C=O)=N/O.C=CP | 188 ± 3 | 29 ± 3 |  |
| C[C@@H]1P[C@@]1(C)C=O.N=O | 197 ± 3 | 66 ± 3 |  |
| C[C@@H]1P[C@H](O)[C@]1(C)N=O | 222 ± 3 | 4 ± 3 |  |
| C[C@@H]1P[C@@H](O)[C@]1(C)N=O | 226 ± 9 | 3 ± 3 |  |